Calculated barriers (gas phase, no zero-point energy; closed-shell steps only)

reaction, barrier (kcal/mol)
C/C=C1/CNCOC1=O>>C=NC/C(=C/C)C(=O)O  40.9 ± 0.6
C/C=C1/CNCOC1=O>>CCC(=C=O)CNC=O  70.0 ± 0.6
C=C(C)/C(C)=C1\CON1S>>CC1=C(C)/C(=N\S)COC1  24.2 ± 2.2
C=C(C)/C(C)=C1\CON1S>>C=C(C)/C(C)=C1\CO[SH+][N-]1  26.1 ± 2.1
C=C(C)/C(C)=C1\CON1S>>C=C(C)/C(C)=C(\CO)N=S  34.9 ± 0.7
C=C(C)/C(C)=C1\CON1S>>CC(C)=C(C)C1=CON1S  69.2 ± 0.7
FC1(CS)CCO1>>F.S/C=C1/CCO1  54.9 ± 0.5
FC1(CS)CCO1>>F.SCC1=CCO1  57.5 ± 0.5
FC1(CS)CCO1>>C=C.O=C(F)CS  58.6 ± 0.5
FC1(CS)CCO1>>OCC/C(F)=C\S  69.5 ± 0.5
FC1(CS)CCO1>>C=C(F)CS.C=O  69.5 ± 0.5
FC1(CS)CCO1>>FC1(S)CCOC1  73.7 ± 0.5
FC1(CS)CCO1>>OC/C=C(/F)CS  95.4 ± 0.5
N[C@H]1C[C@@]12CNSC2>>CC1(C=N)CNSC1  59.8 ± 0.6
N[C@H]1C[C@@]12CNSC2>>[NH3+][C@H]1[CH-][C@@]12CNSC2  73.1 ± 0.6